Lowest calculated barriers found (electronic energies, gas phase; relative to separate molecules; products apart, ions in contact; closed-shell steps only; from a machine-learned potential)

**N#CC1=C(S)C1.O=CC(O)(O)S**
1. N#C[C@@]1([C@H](O)C(O)(O)S)CC1=S; activation energy 24 ± 1 kcal/mol   reaction energy -28 ± 1 kcal/mol  (addition)

**CC/C(C)=C(\S)C(C)=S**
1. CC/C(C)=C1\SC1(C)S; activation energy 30 ± 2 kcal/mol   reaction energy 6 ± 1 kcal/mol
2. CCC(C)C(=S)C(C)=S; activation energy 48 ± 1 kcal/mol   reaction energy -2 ± 1 kcal/mol

**C#CF.NOC(N)O**
1. C=C(F)OC(N)ON; activation energy 37 ± 1 kcal/mol   reaction energy -49 ± 1 kcal/mol  (addition)

**CN[C@@H](CO)CC(=O)[C@H](C)N**
1. C=CN.CNC(CO)CC=O; activation energy 84 ± 1 kcal/mol   reaction energy 29 ± 1 kcal/mol

**C=C(OC)SC**
1. CCC(=O)SC; activation energy 68 ± 1 kcal/mol   reaction energy -31 ± 1 kcal/mol  ([1,3] shift of a group)
2. CCC(=S)OC; activation energy 75 ± 2 kcal/mol   reaction energy -18 ± 1 kcal/mol  ([1,3] shift of a group)
3. C#CSC.CO; activation energy 79 ± 1 kcal/mol   reaction energy 34 ± 1 kcal/mol  (loss of methanol)
4. C=C=[S+]C.C[O-]; activation energy 102 ± 2 kcal/mol   reaction energy 96 ± 2 kcal/mol  (dissociation)

**O=COC(O)NS**
1. O=CNS.O=CO; activation energy 12 ± 1 kcal/mol   reaction energy 4 ± 1 kcal/mol  (loss of formic acid)
2. O.O=CO/C=N/S; activation energy 64 ± 1 kcal/mol   reaction energy 18 ± 1 kcal/mol  (loss of water)